Calculated reaction energies (gas phase, electronic energies; products apart; closed-shell steps only; from a machine-learned potential, ±2 kJ/mol)

reaction, reaction energy (kJ/mol)
CON=C=C(C)C[SiH3] -> C=O.CC(C#N)C[SiH3] | -192
CON=C=C(C)C[SiH3] -> C=C(C)C#N.CO[SiH3] | -266
CC(N)(F)C#CCF -> CC(=N)C#CCF.F | 47
CC(N)(F)C#CCF -> CC(N)=C=C=CF.F | 90
CC(N)(F)C#CCF -> C=C=C(F)C(C)(N)F | -7
CC(N)(F)C#CCF -> C=C(F)C#CCF.N | 98
CC(N)(F)C#CCF -> CC(N)(F)C1=C(F)C1 | 83
CCOC#CCSC -> C=C.CSCC=C=O | -48
CCOC#CCSC -> C=C=COCC.C=S | 81
CCOC#CCSC -> CCC(=C=O)CSC | -161
CCOC#CCSC -> C=C.CSCC#CO | 81
CCOC#CCSC -> CSC/C=C1\CCO1 | -92
NC1=C/C(=C\Cl)C(=O)NC1 -> N=C1CNC(=O)/C(=C/Cl)C1 | 28
NC1=C/C(=C\Cl)C(=O)NC1 -> Nc1c[nH]c(=O)c(CCl)c1 | -39
NC1=C/C(=C\Cl)C(=O)NC1 -> NC12C/C(=C\Cl)C(=O)N1C2 | 120
NC1=C/C(=C\Cl)C(=O)NC1 -> [NH2+]=C1C=C(CCl)C([O-])=NC1 | 163
C=CNC(Br)C=C -> N=CCC/C=C/Br | -6
C=CNC(Br)C=C -> C=CC(Br)/N=C/C | -14
C=CNC(Br)C=C -> C=CN1[C@H](Br)[C@@H]1C | 60
C=CNC(Br)C=C -> C=C=CBr.CC=N | 141
C=CNC(Br)C=C -> C[C@@H]1CC=N[C@H]1Br | -89
CC(=N)N(C)OC(O)=C=C=O -> CC(=N)[NH+](C)[O-].O=C=C=C=O | 78
CC(=N)N(C)OC(O)=C=C=O -> C=NC(C)=N.O=C=CC(=O)O | -191
CC(=N)N(C)OC(O)=C=C=O -> CC(=N)N(C)C(=C=O)C(=O)O | -264
CC(=N)N(C)OC(O)=C=C=O -> CC#N.CNOC(=O)C=C=O | -78
CC(=N)N(C)OC(O)=C=C=O -> C=C(N)N(C)OC(O)=C=C=O | 35
BC(Cl)C(=O)CN -> B/C(Cl)=C(\O)CN | -7
BC(Cl)C(=O)CN -> NC/C=[O+]/[BH-]=C/Cl | 64
ClC/C=C(\Cl)OC1[BH2-][OH+]1 -> O=C(Cl)C([BH2-]C=[OH+])CCl | -65
ClC/C=C(\Cl)OC1[BH2-][OH+]1 -> OBCO/C(Cl)=C/CCl | -225
ClC/C=C(\Cl)OC1[BH2-][OH+]1 -> BC=O.O=C(Cl)CCCl | -18
ClC/C=C(\Cl)OC1[BH2-][OH+]1 -> BC=O.O/C(Cl)=C/CCl | 60